Addition: 10 computed examples (gas phase, electronic energies; relative to separate molecules; closed-shell steps only)

barrier in kcal/mol
C=CO/N=C\O.CC1=C(Cl)NO1 | CC1(CCO/N=C\O)ON=C1Cl | 25.5 ± 0.8
Br.C=CC1=CCC1 | C=C[C@@H]1CC[C@H]1Br | 34.8 ± 0.5
CCC1=CCC1.O=CO | CCC1=CCC1C(O)O | 39.0 ± 0.4
NC(=O)C1=CCC1.NO | NC(=O)[C@@H]1CC[C@H]1NO | 40.4 ± 0.6
C1=CCC1.O=CO | OC(O)C1C=CC1 | 43.2 ± 0.3
C1=C(c2ccccc2)CC1.[SiH4] | [SiH3][C@@H]1CC[C@H]1c1ccccc1 | 48.5 ± 0.8
FC1=CCC1.c1cc[nH]c1 | FC1(C2C=CN=C2)CCC1 | 49.4 ± 0.7
Oc1ccccc1.SC1=CCC1 | OC1=CC=CCC1SC1=CCC1 | 55.2 ± 2.2
COO.CS(=O)C1=CCC1 | C[S+](O)[C-]1CCC1COO | 63.9 ± 0.7
C=COC.CSC1=CCC1 | C=COC[C@@H]1CC[C@H]1SC | 89.0 ± 0.7